Retro-[2+2] cycloaddition, calculated barrier (electronic energies, gas phase; closed-shell steps only)

(barrier; kcal/mol)
O=C1OC(F)(C#CBr)S1>>O=C(F)C#CBr.O=C=S  27.0 ± 0.6
CC1=C(Br)C(F)O1>>CC#CBr.O=CF  65.0 ± 0.5
C[C@@]1(Cl)N[C@@H](Br)C1=O>>CC(Cl)=C=O.N=CBr  58.2 ± 2.1
C[C@@H]1BS[C@@H]1F>>B=S.C/C=C\F  37.3 ± 0.5
C/N=C(/CC1CCC1)OC>>C=C.C=CC/C(=N/C)OC  68.4 ± 2.1
CC12N=CN1CCO2>>C#N.CC1=NCCO1  41.8 ± 0.6